Calculated reactions, lowest barriers found (gas phase, no zero-point energy; reactants and products apart; closed-shell steps only)

Reactant: CC/C(=N/C)C(C)(C)F
Product: C/C=C(\NC)C(C)(C)F
Barrier: 67.8 ± 0.6 kcal/mol
Reaction energy: 1.7 ± 0.6 kcal/mol

Reactant: CC/C(=N/C)C(C)(C)F
Product: C=NC(CC)=C(C)C.F
Barrier: 82.4 ± 2.1 kcal/mol
Reaction energy: 14.0 ± 0.7 kcal/mol

Reactant: CC/C(=N/C)C(C)(C)F
Product: C.C=N/C(CC)=C(/C)F
Barrier: 83.4 ± 0.7 kcal/mol
Reaction energy: 21.3 ± 0.6 kcal/mol

Reactant: CC/C(=N/C)C(C)(C)F
Product: C.C=C(F)/C(CC)=N\C
Barrier: 117.9 ± 0.6 kcal/mol
Reaction energy: 21.9 ± 0.6 kcal/mol

Reactant: N=C1CNSS1.N=NC1(N)CO1
Product: NC1(NNNC2=CNSS2)CO1
Barrier: 43.6 ± 0.8 kcal/mol
Reaction energy: 14.4 ± 0.9 kcal/mol